Easiest reactions found, calculated (gas phase, no zero-point energy; closed-shell steps only; machine-learned potential)

product, reaction energy, barrier (kcal/mol)

**C[SiH2]c1ccc(N)cc1**
C[SiH2]C1=CCC(=N)C=C1	27.6 ± 0.6	81.0 ± 0.6
C[SiH2]C1=C[C@@H]2N[C@@H]2C=C1	45.1 ± 0.6	89.1 ± 2.1
C[SiH2]C1C=C=CC=C1N	73.4 ± 0.6	89.3 ± 0.7
C[Si@@H]1[C@@H]2C=C(N)C=C[C@@H]21	40.3 ± 0.7	96.7 ± 0.6
N[C@H]1C=C[C@@]2(C=C1)C[SiH2]2	57.1 ± 0.7	98.6 ± 0.6

* * *

**[SiH3]Cc1ccncc1**
C=C1C=CN=CC1[SiH3]	29.1 ± 0.6	58.0 ± 0.7
C1=CC2(C=CN1)C[SiH2]2	42.3 ± 0.6	75.1 ± 0.6
C=C1C=CN([SiH3])C=C1	9.2 ± 0.6	86.3 ± 0.6
[SiH3]C=C1C=CNC=C1	18.2 ± 0.6	105.5 ± 0.6

* * *

**COc1ccc(C[SiH2]C2CO2)cc1**
C=CO[SiH2]Cc1ccc(OC)cc1	-39.9 ± 0.9	52.6 ± 2.2
COc1ccc(C/[SiH]=C\CO)cc1	5.5 ± 0.9	64.7 ± 0.9